Easiest computed reactions found for Cc1ccc([SiH2]Cl)cc1, by partner (gas phase, no zero-point energy; reactants and products apart; ±0.04 eV)

- boron trifluoride → Cc1ccc(B(F)F)cc1.F[SiH2]Cl (barrier 1.13 eV, reaction energy -0.26 eV)
- methyl azide → CC1=CC=C([SiH2]Cl)[C@@H]2[C@H]1N=NN2C (barrier 1.34 eV, reaction energy 0.10 eV)
- 1,3-butadiene → C[C@@]12C=CC([SiH2]Cl)=C[C@@H]1CC=CC2 (barrier 1.72 eV, reaction energy -0.40 eV)
- vinyl alcohol → CC1=CC=C([SiH2]Cl)CC1CC=O (barrier 1.94 eV, reaction energy 0.00 eV)
- hydrogen chloride → Cc1ccc([SiH](Cl)Cl)cc1.[H][H] (barrier 1.36 eV, reaction energy -0.89 eV)
- methylborane → CBC1([SiH2]Cl)C=CC(C)=CC1 (barrier 0.68 eV, reaction energy -0.08 eV)